Calculated barriers for different R in [R]C1CS1 with borohydride (gas phase, electronic energies; relative to the pair in contact; products in contact; lowest routes found; ±0.5 kcal/mol)

R = trifluoromethyl: FC(F)(F)C1CS1.[BH4-] → C=CC(F)(F)F.[BH3-]S

R,barrier relative to R = H / kcal/mol,reaction energy / kcal/mol
formyl,-15.1,-26.1
methoxycarbonyl,-13.5,-26.2
vinyl,-4.2,-27.7
difluoromethyl,-4.1,-26.1
trifluoromethyl,-3.1,-26.2
chloromethyl,-1.0,-24.5
trimethylsilyl,-0.7,-20.7
propargyl,-0.4,-25.6
methoxy,-0.2,-27.4
H,0.0,-19.2
oxiranyl,0.5,-25.3
(R = H: 29.6 kcal/mol)